Lowest calculated barriers found (electronic energies, gas phase; products apart; closed-shell steps only)

Reactions of CCC/C(C)=C\CO
→ C=C.C=C(C)CCO: activation energy 60.1 ± 0.3 kcal/mol; energy change 24.6 ± 0.3 kcal/mol
→ CCC[C@H](C)[C@@H]1CO1: activation energy 74.3 ± 0.3 kcal/mol; energy change 11.0 ± 0.3 kcal/mol
→ C=C=C(C)CCC.O: activation energy 81.0 ± 0.3 kcal/mol; energy change 21.4 ± 0.3 kcal/mol


Reactions of NCOC1=C(Cl)CN1
→ C=N.O=C1NCC1Cl: activation energy 26.4 ± 0.6 kcal/mol; energy change -9.5 ± 0.6 kcal/mol
→ C=C(Cl)C(=N)OCN: activation energy 33.3 ± 0.6 kcal/mol; energy change -23.5 ± 0.6 kcal/mol
→ C=N.OC1=C(Cl)CN1: activation energy 42.2 ± 0.7 kcal/mol; energy change 20.3 ± 0.6 kcal/mol
→ NCOC1=NCC1Cl: activation energy 82.2 ± 0.6 kcal/mol; energy change -14.3 ± 0.6 kcal/mol


Reactions of CN1C[C@H](CO)[C@@]1(C)F
→ C/N=C(/C)F.C=CCO: activation energy 64.9 ± 2.1 kcal/mol; energy change 13.7 ± 0.6 kcal/mol
→ C=N[C@](C)(F)[C@H](C)CO: activation energy 69.8 ± 2.1 kcal/mol; energy change -9.6 ± 0.6 kcal/mol
→ C=O.CN1CCC1(C)F: activation energy 94.5 ± 0.6 kcal/mol; energy change 19.5 ± 0.6 kcal/mol


Reactions of S=C1SCCC(Br)S1
→ Br.S=C1SC=CCS1: activation energy 45.9 ± 0.6 kcal/mol; energy change 16.5 ± 0.6 kcal/mol
→ S=C1SCCC1SBr: activation energy 57.8 ± 0.6 kcal/mol; energy change -2.4 ± 0.6 kcal/mol
→ BrC1CCS[C]SS1: activation energy 58.6 ± 2.1 kcal/mol; energy change 30.3 ± 0.6 kcal/mol
→ S=C(S)SC/C=C/Br: activation energy 64.4 ± 0.6 kcal/mol; energy change 17.0 ± 0.6 kcal/mol
→ C=CC(Br)SC(=S)S: activation energy 65.7 ± 0.6 kcal/mol; energy change 19.0 ± 0.6 kcal/mol


Reactions of C/C=C\CC(S)OCC
→ C=CCC.CCOC=S: activation energy 42.3 ± 0.6 kcal/mol; energy change 10.4 ± 0.6 kcal/mol
→ C/C=C\C=C\OCC.S: activation energy 56.6 ± 0.6 kcal/mol; energy change 14.0 ± 0.6 kcal/mol
→ CCO[C@H]1C[C@H](CC)S1: activation energy 58.6 ± 2.1 kcal/mol; energy change -6.3 ± 0.6 kcal/mol
→ C/C=C\CC(O)S.C=C: activation energy 70.2 ± 0.6 kcal/mol; energy change 17.7 ± 0.6 kcal/mol


Reactions of C[C@H]1CC(=N)C[C@]1(Cl)CS
→ C[C@H]1C[C@@]2(N)C[C@]1(Cl)CS2: activation energy 36.5 ± 0.7 kcal/mol; energy change -8.8 ± 0.7 kcal/mol
→ CC1CC(=N)C=C1CS.Cl: activation energy 52.1 ± 0.7 kcal/mol; energy change 15.4 ± 0.7 kcal/mol
→ CC1CC(=N)C/C1=C/S.Cl: activation energy 53.3 ± 0.7 kcal/mol; energy change 19.6 ± 0.7 kcal/mol
→ CC(C)C1(Cl)CSC(=N)C1: activation energy 82.0 ± 0.8 kcal/mol; energy change -4.1 ± 0.7 kcal/mol
→ C=S.C[C@H]1CC(=N)C[C@H]1Cl: activation energy 87.7 ± 0.7 kcal/mol; energy change 29.4 ± 0.7 kcal/mol
→ CC(C)C(Cl)(CS)CC#N: activation energy 96.0 ± 0.8 kcal/mol; energy change 2.5 ± 0.7 kcal/mol


Reactions of OC(CF)CCF
→ C=CC(O)CF.F: activation energy 63.8 ± 0.5 kcal/mol; energy change 15.6 ± 0.5 kcal/mol
→ C=C(O)CCF.F: activation energy 68.9 ± 0.5 kcal/mol; energy change 8.6 ± 0.5 kcal/mol
→ FC/C=C/CF.O: activation energy 72.7 ± 0.5 kcal/mol; energy change 16.2 ± 0.5 kcal/mol
→ F/C=C/CCF.O: activation energy 77.0 ± 0.5 kcal/mol; energy change 15.3 ± 0.5 kcal/mol
→ F/C=C\CCF.O: activation energy 77.0 ± 0.5 kcal/mol; energy change 14.9 ± 0.5 kcal/mol
→ CCF.O=CCF: activation energy 93.8 ± 0.5 kcal/mol; energy change 18.1 ± 0.5 kcal/mol
→ O=C(CF)CCF.[H][H]: activation energy 96.7 ± 0.5 kcal/mol; energy change 26.4 ± 0.5 kcal/mol
→ C=C.OC(F)CF: activation energy 101.0 ± 0.5 kcal/mol; energy change 20.5 ± 0.5 kcal/mol
→ CF.O=CCCF: activation energy 109.6 ± 0.5 kcal/mol; energy change 18.3 ± 0.5 kcal/mol


Reactions of C=C1C(N=O)=C(NP)C1Br
→ C=C1C(=N/O)/C(=N/P)C1Br: activation energy 9.8 ± 0.7 kcal/mol; energy change -6.7 ± 0.7 kcal/mol
→ C=C1/C(=N\O)[C-]([NH+]=P)C1Br: activation energy 53.0 ± 0.7 kcal/mol; energy change -0.2 ± 0.7 kcal/mol
→ C=C1C(Br)=C(NP)/C1=N/O: activation energy 70.1 ± 0.9 kcal/mol; energy change -10.1 ± 0.7 kcal/mol
→ CC1=C(N=O)[C@]2(NP2)[C@@H]1Br: activation energy 72.8 ± 0.7 kcal/mol; energy change 10.0 ± 0.7 kcal/mol
→ CC1=C(Br)C(NP)=C1N=O: activation energy 82.1 ± 0.7 kcal/mol; energy change 20.8 ± 0.7 kcal/mol
→ C=C(CBr)C(=C=NP)N=O: activation energy 94.6 ± 0.7 kcal/mol; energy change 2.5 ± 0.7 kcal/mol